Computed reactions and their energies (gas phase, no zero-point energy; products apart; closed-shell steps only; from a machine-learned potential, ±0.8 kcal/mol)

Reactant: CO[C@]1(C)C[C@H](N)[C@H](C)C1=O
Product: C=O.CC1=C(O)[C@@H](C)[C@@H](N)C1
Reaction energy: 20.0 kcal/mol

Reactant: CO[C@]1(C)C[C@H](N)[C@H](C)C1=O
Product: C=C1C[C@H](N)[C@H](C)C1=O.CO
Reaction energy: 16.0 kcal/mol

Reactant: CO[C@]1(C)C[C@H](N)[C@H](C)C1=O
Product: C=C[C@@H](N)C[C@](C)(C=O)OC
Reaction energy: 22.5 kcal/mol